Easiest reactions found, calculated (gas phase, no zero-point energy; products apart, ions in contact; from a machine-learned potential, ±0.6 kcal/mol)

reaction, barrier, reaction energy (kcal/mol)
CC(C)[C@H](N)C[C@H](P)Br >> C=CP.CC(C)C=[NH2+].[Br-]  41.8  24.0
CC(C)[C@H](N)C[C@H](P)Br >> Br.CC(C)C(N)CC=P  48.2  18.9
CC(C)[C@H](N)C[C@H](P)Br >> Br.CC(C)C(N)/C=C/P  50.6  20.0
CC(C)[C@H](N)C[C@H](P)Br >> CC(C)/C=C/C(P)Br.N  64.4  14.8
CC(C)[C@H](N)C[C@H](P)Br >> CC(C)C=N.CC(P)Br  102.4  18.2